Isomers, calculated energies in kJ/mol (gas phase, no zero-point energy; best shapes found; from a machine-learned potential, ±3 kJ/mol)

C=C(C)C(NC=O)P(C)C < CC1=C(P(C)C)NCOC1 < C=N/C(=C(/C)CO)P(C)C
0, 47, 111

---

N=C1[C@@H]2CCO[C@H]1NC2=O < N=C1C(=C=O)CCOC1N < N/C=C(\N)C(=C=O)CC=O < C=CC(=C=O)C(=N)C(N)O < N=CC(=N)C(=C=O)CCO < N=C=C(C=O)CCOC=N < N[C@@]12N[C@@H]1OCCC2=C=O
0, 83, 119, 121, 123, 137, 176

---

C[C@@H]1O[C@H]2CC[C@@H]1N2 < C[C@@H]1OC=CC[C@@H]1N < C/C=C(/N)CCC=O < C=CC(N)CCC=O < C=CC(N)C/C=C\O < C=CCOC(C)C=N
0, 22, 35, 64, 94, 123

---

C=CC(CC=O)C(F)(F)F < C=COC/C=C/C(F)(F)F < C/C=[O+]\[CH-]/C=C/C(F)(F)F
0, 74, 219